Calculated reaction energies (gas phase, electronic energies; products apart; closed-shell steps only)

reactant: O=CC(F)/C=C/c1ccncc1
product: F[C@@H]1[C@H]2C=C3C=CN=C[C@H]3O[C@@H]12
reaction energy: 159 ± 4 kJ/mol

reactant: O=CC(F)/C=C/c1ccncc1
product: O=C/C(F)=C\Cc1ccncc1
reaction energy: 0 ± 4 kJ/mol

reactant: O=CC(F)/C=C/c1ccncc1
product: O/C=C(F)\C=C\c1ccncc1
reaction energy: 15 ± 4 kJ/mol

reactant: O=CC(F)/C=C/c1ccncc1
product: F.O=CC=C=Cc1ccncc1
reaction energy: 75 ± 4 kJ/mol

reactant: O=CC(F)/C=C/c1ccncc1
product: O=C1[C@@H](F)[C@@H]1/C=C1/C=CN=CC1
reaction energy: 228 ± 4 kJ/mol

* * *

reactant: C[C@]1(Cl)C=N[C@@](C)(O)C1=S
product: CC(=O)C(=S)C(C)(Cl)C=N
reaction energy: 32 ± 3 kJ/mol

reactant: C[C@]1(Cl)C=N[C@@](C)(O)C1=S
product: C[C@]1(Cl)C=N[C@@]2(C)O[C@@]12S
reaction energy: 61 ± 3 kJ/mol

reactant: C[C@]1(Cl)C=N[C@@](C)(O)C1=S
product: CC(=O)/N=C\C(C)(Cl)C=S
reaction energy: 29 ± 3 kJ/mol

* * *

reactant: O=CC/C=C/CC(=O)O
product: C=CCCC=O.O=C=O
reaction energy: -18 ± 2 kJ/mol

reactant: O=CC/C=C/CC(=O)O
product: O=C(O)/C=C/[C@@H]1C[C@@H]1O
reaction energy: 59 ± 2 kJ/mol

reactant: O=CC/C=C/CC(=O)O
product: O=C(O)CC1C=CCO1
reaction energy: -1 ± 2 kJ/mol

reactant: O=CC/C=C/CC(=O)O
product: O=CCC1CCC(=O)O1
reaction energy: -40 ± 2 kJ/mol

reactant: O=CC/C=C/CC(=O)O
product: C#CCC(=O)O.C=CO
reaction energy: 194 ± 2 kJ/mol

reactant: O=CC/C=C/CC(=O)O
product: C/C=C/CC=O.O=C=O
reaction energy: -25 ± 2 kJ/mol

* * *

reactant: CCNCN(C)CC
product: C=C.CCNCNC
reaction energy: 92 ± 2 kJ/mol

reactant: CCNCN(C)CC
product: C.C=NCN(C)CC
reaction energy: 75 ± 2 kJ/mol